Loss of hydrogen cyanide, calculated (gas phase, no zero-point energy; closed-shell steps only; machine-learned potential)

barrier in kcal/mol
CC/C(F)=C(/Cl)OC#N | C#N.C/C=C(\F)C(=O)Cl | 53 ± 1
N=CCC1CC1=S | C#N.CC1CC1=S | 102 ± 1
C=NN1C=C(C)OC1 | C#N.CC1C=NCO1 | 31 ± 1
C/C(Cl)=C(\[SiH3])C=N | C#N.C/C(Cl)=C\[SiH3] | 105 ± 2
N#CP1OCC=C=C1S | C#N.C1=CCOP2SC=12 | 51 ± 2
C=CBC(=C)N1C2N=S21 | C#N.C=CBC(=C)N=S | 69 ± 2
CO[C@H](C(C)C)[C@@H](C)C=N | C#N.CCC(OC)C(C)C | 102 ± 1
N#CC(=C=O)C=N | C#N.N#CC=C=O | 79 ± 1
C=NOC(=C)ONCC | C#N.CCNOC(C)=O | 20 ± 1
C=NC(=O)NNCC | C#N.CCNN[C]O | 80 ± 1
C=NCC(=C)N=C | C#N.C=NC(=C)C | 45 ± 1